Calculated reactions (gas phase, electronic energies; reactants and products apart; ±0.012 eV)

OC[SiH3:1].[ClH:2] → OC[SiH2:1][Cl:2].[H:3][H:4] (exchange): broken Si1-H3, Cl2-H4; formed Si1-Cl2, H3-H4; barrier 1.42 eV, ΔE -0.89 eV

O[CH2:1][SiH3:2].[ClH:3] → O[CH3:1].[SiH3:2][Cl:3] (exchange): broken C1-Si2, Cl3-H4; formed C1-H4, Si2-Cl3; barrier 1.73 eV, ΔE -1.18 eV